Calculated reactions, lowest barriers found (gas phase, no zero-point energy; relative to separate molecules; machine-learned potential, ±0.014 eV)

{"reactant": "C=CC=C.C=CC=C", "reactions_ev": [{"product": "C=CC1CC=CCC1", "reaction_energy": -1.74, "barrier": 0.92, "type": "[4+2] cycloaddition"}, {"product": "C=C=CCC(C)C=C", "reaction_energy": -0.34, "barrier": 2.04, "type": "addition"}]}